Calculated reactions (gas phase, electronic energies; relative to separate molecules; machine-learned potential, ±4 kJ/mol)

{
  "reactant": "C=CN(O)C=C.PC(Cl)=C=CCl",
  "reactions_kj_mol": [
    {
      "product": "C=CN(O)C(C)/C(=C/Cl)C(=P)Cl",
      "barrier": 69,
      "type": "addition"
    }
  ]
}

{
  "reactant": "C=[N+]=[N-].CC(C)CC(=O)N=[N+]=[N-]",
  "reactions_kj_mol": [
    {
      "product": "CC(C)CC1(N=[N+]=[N-])N=NCO1",
      "barrier": 112,
      "type": "[3+2] cycloaddition"
    },
    {
      "product": "C=N/N=N\\C(=O)CC(C)C.N#N",
      "barrier": 131,
      "type": "substitution at carbon"
    },
    {
      "product": "CC(C)C/C([O-])=N/[N+](=N)C=[N+]=[N-]",
      "barrier": 176,
      "type": "addition"
    },
    {
      "product": "CC(C)CC(=O)/N=N\\CN=[N+]=[N-]",
      "barrier": 213
    }
  ]
}

{
  "reactant": "C=C(C)CC(=O)N=[N+]=[N-].CN",
  "reactions_kj_mol": [
    {
      "product": "C=C(C)CC(O)(N=[N+]=[N-])NC",
      "barrier": 136,
      "type": "addition"
    }
  ]
}

{
  "reactant": "C=NOC(N=C)NCN",
  "reactions_kj_mol": [
    {
      "product": "NCN/C=N/CCN=O",
      "barrier": 117,
      "type": "[3,3] sigmatropic shift"
    },
    {
      "product": "C=NOC(N=C)N=C.N",
      "barrier": 222,
      "type": "loss of ammonia"
    },
    {
      "product": "NCNC1=NCCNO1",
      "barrier": 278
    }
  ]
}